Isomers by computed energy, kJ/mol (gas phase, electronic energies; best shapes found)

isomer,energy
C=CC/N=C(/N)O,0
N=C=NCCCO,35 ± 2
N=C1NCC1CO,50 ± 2
NC1=NCC1CO,53 ± 2
C=N/C(N)=C/CO,67 ± 2
C=N/C(N)=C\CO,76 ± 2
NC1=C(CO)CN1,112 ± 2

isomer,energy
C=NCCC(=O)C(C)=O,0
C=NC(C)C(=O)C(C)=O,2 ± 3
C=NC/C=C(\O)C(C)=O,9 ± 3
C=NC/C=C(/O)C(C)=O,28 ± 3
CC(=O)C(=O)C1CN1C,63 ± 3

isomer,energy
C#CC(=O)/C(C)=C\C,0
C#CC(O)C(=C)C=C,61 ± 1
C=C=COC(=C)C=C,79 ± 1
C#C[C@@H]1O[C@@]1(C)C=C,92 ± 1
C#CC(O)C(C)=C=C,110 ± 1
C=CC1(C)C=C=CO1,166 ± 1
C#C/C=[O+]\[C-](C)C=C,220 ± 8

isomer,energy
N=C1CC(=O)N=C1F,0
CC(=O)/N=C(/F)C#N,30 ± 2
N=C1C=C(O)N=C1F,47 ± 2
N=C(F)C(=N)C=C=O,60 ± 2
O=C1N=C(F)[C@@H]2N[C@H]12,87 ± 2
C=C1NC1(F)N=C=O,149 ± 2

isomer,energy
Cc1ccc(-c2cccc([O-])c2)cc1,0
Cc1ccc(-c2[c-]c(O)ccc2)cc1,147 ± 2
Cc1ccc(-c2cc[c-]c(O)c2)cc1,157 ± 2

isomer,energy
CC(C)C(C)(O)CCS,0
CCC(C)(OS)C(C)C,70 ± 3
CCC(C)([SH]=O)C(C)C,92 ± 3